Calculated relative energies of isomers, kcal/mol (electronic energies, gas phase; best shapes found; ±0.6 kcal/mol)

isomer,energy
C=CN(C=S)CC#N,0.0
C=NC1=CN(C=S)C1,30.3
S=CN1CC2=NCC21,63.4
S/C=N/CC1=NC=C1,66.5

---

isomer,energy
NCc1ccoc1NN,0.0
C=C1C(CN)C(=O)N1N,0.0
C=C=C(CN)C(=O)NN,8.5
C#C/C(CN)=C(/[O-])[NH2+]N,44.5